Calculated relative energies of isomers, kJ/mol (gas phase, electronic energies; best shapes found; machine-learned potential)

isomer,energy
Cc1ccc(C=O)[nH]1,0
Cc1cccn1C=O,10 ± 2
CC1=CCC(C=O)=N1,83 ± 2
CC1=NC(C=O)C=C1,93 ± 2
CC1=CC(C=O)C=N1,107 ± 2

isomer,energy
NCC(O)C(=O)CO,0
NC/C(O)=C(\O)CO,43 ± 2
NC[C@@H](O)[C@@]1(O)CO1,78 ± 2

isomer,energy
C[C@@H]1N=CN[C@H]1O,0
CC(C=O)/N=C\N,32 ± 2
CC(C=O)NC=N,34 ± 2

isomer,energy
C=NC1=CCSC1,0
C=NC1=C(C)SC1,43 ± 2
C=C=C1CSCN1,78 ± 2
C=C1CN=C1CS,83 ± 2
C#C/C(CS)=N\C,122 ± 2
C=C=C(CS)N=C,131 ± 2

isomer,energy
CC1=NC=C(S)C1(C)CCN,0
CC(=N)C(C)(C=C=S)CCN,95 ± 3
CC(=N)C(C)(C#CS)CCN,147 ± 3
C[C@]1(CCN)C(=C=S)[C@@]1(C)N,164 ± 3

isomer,energy
C[C@@](N)(CCl)[C@H](O)Cl,0
C[C@H](O)[C@](N)(Cl)CCl,7 ± 2
[CH2-][C@@]([NH3+])(CCl)[C@H](O)Cl,269 ± 2

isomer,energy
C=C/C=C(\C)Br,0
CC#CC(C)Br,53 ± 2
CC=C=C(C)Br,57 ± 2
CC1=C(Br)C1C,136 ± 2

isomer,energy
O=C1C=NNCC1,0
OC1=CCNN=C1,49 ± 2
OC1=CN=NCC1,70 ± 2
OC1=CNNC=C1,93 ± 2
OC1=C[CH-][NH+]=NC1,111 ± 2
OC1=CCN=[NH+][CH-]1,120 ± 2
C=NNCC=C=O,127 ± 2
OC1=CN2NC2C1,131 ± 2
OC1=CCNN[C]1,192 ± 2

isomer,energy
CO[C@@]1(N)S[C@@H]1C,0
COC(N)C(C)=S,9 ± 2
C=CC(N)(S)OC,29 ± 2

isomer,energy
[CH-]=C=CC(C)C(=O)O,0
C#C/C=C/C(C)([O-])O,16 ± 1
[CH-]=C=CC(O)C(C)=O,35 ± 2